Computed reactions and their energies (gas phase, no zero-point energy; products apart; closed-shell steps only; ±0.7 kcal/mol)

# C=C[C@](N)(O)[C@@H](C=O)CS
- C=CC(N)=O.O/C=C/CS: ΔE 7 kcal/mol
- C=CC(=O)C(C=O)CS.N: ΔE 9 kcal/mol
- C=CC(N)(O)/C=C/O.C=S: ΔE 38 kcal/mol
- C[C@@H]1SC[C@H](C=O)[C@@]1(N)O: ΔE -20 kcal/mol
- C=C/C(N)=C\CS.O=CO: ΔE 4 kcal/mol


# CCC(C)/C(C)=C(/O)N=C=S
- C/C=C(C)/C(O)=N\C(=S)CC: ΔE 3 kcal/mol
- CC/C=C(C)/C(O)=N\C(C)=S: ΔE 3 kcal/mol
- C=C(/C(O)=N\C=S)C(C)CC: ΔE 11 kcal/mol
- C[C@H]1[C@@H](C)C(=S)N=C(O)[C@H]1C: ΔE -17 kcal/mol
- C[C@@H]1[C@@H](C)C(=S)N=C(O)[C@H]1C: ΔE -17 kcal/mol
- CC[C@H]1CC(=S)N=C(O)[C@H]1C: ΔE -16 kcal/mol


# C=COC(C)/C(=C/C)CN
- C/C=C(/CN)C(C)CC=O: ΔE -15 kcal/mol
- C/C=C1\CNCCOC1C: ΔE -9 kcal/mol


# CC=C=NCOC=N
- C=N/C(=C/C)NC=O: ΔE -23 kcal/mol
- CC#CNCOC=N: ΔE 10 kcal/mol


# N[C@]1(O)CSC=C2C[C@@H]21
- N.O=C1CSC=C2CC12: ΔE 12 kcal/mol
- N=C1CSC=C2CC12.O: ΔE 15 kcal/mol


# C#COC(Cl)C(C)(C)OCC
- C#CCl.CCOC(C)(C)C=O: ΔE 6 kcal/mol
- C#COC(Cl)C(C)(C)O.C=C: ΔE 17 kcal/mol
- CCO[C@]1(C)CC[C]O[C@H]1Cl: ΔE 5 kcal/mol
- C#COC(Cl)C(=C)C.CCO: ΔE 18 kcal/mol
- C#COC(Cl)C(C)C.CC=O: ΔE 4 kcal/mol